Computed reactions, easiest found (gas phase, no zero-point energy; relative to separate molecules; closed-shell steps only; ±3 kJ/mol)

reaction, barrier, reaction energy (kJ/mol)
ClC1CC12C=C2.N=C1C=C1Cl>>ClC1=C2N[C@@H]3[C@H]([C@H]12)[C@@]31C[C@@H]1Cl,55,-156
ClC1CC12C=C2.N=C1C=C1Cl>>ClC1=C2N[C@@H]3[C@H]([C@H]12)[C@]31C[C@H]1Cl,58,-157
ClC1CC12C=C2.N=C1C=C1Cl>>Cl[C@@H]1C[C@@]12[C@H]1[C@@H]2NC2=C[C@]21Cl,69,-187
ClC1CC12C=C2.N=C1C=C1Cl>>N=C1C=C1[C@@H](Cl)CC1=C[C@@H]1Cl,171,-213
ClC1CC12C=C2.N=C1C=C1Cl>>NC1=C(Cl)[C@@H]1[C@H]1[C@H](Cl)C12C=C2,250,-106
CN(C)CCl.O=C1CC=CS1>>CN(CCl)CC1CSC(=O)C1,394,-98
CN(C)CCl.O=C1CC=CS1>>CN(CCl)CC1CCC(=O)S1,411,-97